Loss of hydrogen, calculated reaction energy and barrier (gas phase, electronic energies; products apart, ions in contact; closed-shell steps only)

(reaction energy, barrier; eV)
NC1=C(CS)C1 → N=C1C/C1=C\S.[H][H]: +1.30 ± 0.02, 2.83 ± 0.02
COCC(=[NH2+])S → SC1=[NH+]COC1.[H][H]: +1.12 ± 0.02, 3.20 ± 0.02
CCC=[NH2+] → C=CC=[NH2+].[H][H]: +1.44 ± 0.01, 3.28 ± 0.01
CCC1([SiH3])CN1 → CCC12CN1[SiH2]2.[H][H]: +1.55 ± 0.02, 3.33 ± 0.02
CCC(N)CS[SiH3] → C[C@H]1[SiH2]SC[C@H]1N.[H][H]: +0.49 ± 0.02, 3.36 ± 0.02
C/C(=C/O)N(C)CBr → C=C(C=O)N(C)CBr.[H][H]: +1.12 ± 0.02, 4.10 ± 0.03
CC(C)(C)CC=[NH2+] → CC(C)(C)CC#[NH+].[H][H]: +1.85 ± 0.02, 4.23 ± 0.02
[NH2+]=CCF → [H][H].[NH+]#CCF: +2.45 ± 0.01, 4.38 ± 0.01
[NH2+]=CCO → [H][H].[NH2+]=CC=O: +1.87 ± 0.01, 4.55 ± 0.01
CCC1(CBr)CCNC1 → CCC1(CBr)C=NCC1.[H][H]: +1.13 ± 0.03, 4.61 ± 0.03